Calculated relative energies of isomers, kJ/mol (gas phase, no zero-point energy; best shapes found; ±3 kJ/mol)

CCC(C)(C)C(F)BSC < CCC(C)(C)C1(F)[BH2-][S+]1C < BC[C@@](C)(CC)[C@H](F)SC < C=[S+][BH2-]C(F)C(C)(C)CC
0, 91, 130, 170